Calculated reactions (electronic energies, gas phase; relative to separate molecules; from a machine-learned potential, ±0.6 kcal/mol)

Reactant: N#CC/C(O)=[O+]/CF
Product: [NH+]#CCC(=O)OCF
Barrier: 23 kcal/mol

Reactant: N#CC/C(O)=[O+]/CF
Product: C=[O+]C(=O)CC#N.F
Barrier: 31 kcal/mol

Reactant: N#CC/C(O)=[O+]/CF
Product: N#CCC(=O)[OH+]CF
Barrier: 40 kcal/mol

Reactant: N#CC/C(O)=[O+]/CF
Product: C=[O+]C(O)(F)CC#N
Barrier: 52 kcal/mol

Reactant: N#CC/C(O)=[O+]/CF
Product: [NH+]#C/C=C(\O)OCF
Barrier: 72 kcal/mol

---

Reactant: C=CP1CC1O.CO/C=C/S
Product: CO[C@@H](C=S)CCP1C[C@H]1O
Barrier: 22 kcal/mol

Reactant: C=CP1CC1O.CO/C=C/S
Product: CO[C@@H](C=S)CCP1C[C@@H]1O
Barrier: 22 kcal/mol

Reactant: C=CP1CC1O.CO/C=C/S
Product: CO[C@@H](C=S)[C@H](C)P1C[C@@H]1O
Barrier: 23 kcal/mol